Loss of ethane, calculated barrier and reaction energy (gas phase, no zero-point energy; products apart; closed-shell steps only)

barrier, reaction energy in kcal/mol
C=CC(CC)CCBr | C=C/C=C/CBr.CC | 80 ± 2 | +19 ± 1
CC/C(C#N)=N\PCO | CC.N#CC1=NPCO1 | 89 ± 1 | +7 ± 1
CCN=C=NC(C)F | C/C(F)=N/C#N.CC | 77 ± 2 | +5 ± 1
CCC1(O)OCC(C)=C1C | CC.Cc1coc(O)c1C | 74 ± 1 | +14 ± 1
C=NB(C#CC(O)CC)CC | C=NB(C#CC=O)CC.CC | 94 ± 1 | +16 ± 1
CC[C@](C)(O)[C@]1(C)C[C@H]1F | CC.CC(=O)[C@]1(C)C[C@H]1F | 88 ± 1 | +8 ± 1